Loss of isocyanic acid, calculated reaction energy (gas phase, electronic energies; products apart; closed-shell steps only)

reaction energy in kJ/mol
N=CCC(N)=O>>CC=N.N=C=O  69 ± 2
N=CCC(N)=O>>C=CN.N=C=O  82 ± 2
NC(=O)c1cc(=O)c2ccccc2o1>>N=C=O.O=c1ccoc2ccccc12  74 ± 4
O=C=N[C]S>>N=C=O.[C-]#[S+]  -33 ± 2
C=NN(C)C(=N)O>>C=NNC.N=C=O  7 ± 2
CC(=O)NC(=N)CC(N)=O>>CC(=N)NC(C)=O.N=C=O  80 ± 3